Computed reactant, transition state and product (electronic energies, gas phase; machine-learned potential, ±0.6 kcal/mol)

COC(=C=O)C(C)F → C/C=C(\OC)C(=O)F ([1,3] shift of a group)

Reactant (Å):
C -2.01 0.56 0.36
O -1.41 -0.48 -0.41
C -0.20 -0.91 0.09
C -0.16 -1.76 1.11
O -0.16 -2.48 2.03
C 1.05 -0.53 -0.64
C 1.32 0.96 -0.65
F 2.11 -1.17 -0.01
H -2.90 0.86 -0.18
H -2.29 0.20 1.35
H -1.33 1.41 0.47
H 1.01 -0.91 -1.66
H 2.22 1.17 -1.21
H 0.48 1.47 -1.13
H 1.43 1.33 0.37

Transition state (Å), 37 kcal/mol above it:
C -1.76 0.58 1.14
O -1.46 -0.05 -0.11
C -0.29 -0.77 -0.11
C 0.04 -1.66 0.89
O -0.08 -2.32 1.83
C 0.81 -0.47 -0.93
C 1.03 0.92 -1.41
F 1.87 -1.27 0.43
H -2.64 1.18 0.97
H -1.97 -0.17 1.91
H -0.92 1.20 1.46
H 1.30 -1.24 -1.50
H 2.09 1.10 -1.55
H 0.55 1.02 -2.39
H 0.61 1.66 -0.74

Product (Å), at -31 kcal/mol:
C -1.23 0.71 1.57
O -1.18 0.16 0.25
C -0.07 -0.59 -0.02
C 0.08 -1.83 0.77
O -0.65 -2.25 1.60
C 0.77 -0.27 -1.01
C 0.63 0.94 -1.87
F 1.21 -2.50 0.45
H -2.12 1.32 1.60
H -1.29 -0.07 2.32
H -0.35 1.34 1.74
H 1.57 -0.96 -1.22
H 1.55 1.52 -1.85
H 0.46 0.65 -2.91
H -0.20 1.56 -1.54

Changing bonds at start, saddle and product (Å; atoms numbered as listed): C6–F8 1.39, 1.89, 2.71; C4–F8 2.60, 1.93, 1.35


C=[NH2+].OCC1CO1 → [NH3+]COCC1CO1 (addition)

Reactant (Å):
C 0.19 0.74 0.74
O -0.19 -0.21 -0.28
C 1.68 0.80 0.78
C 2.40 0.51 2.02
O 2.24 -0.50 1.02
H -0.21 0.41 1.70
H -0.25 1.69 0.47
H 0.38 -0.98 -0.14
H 2.18 1.36 0.00
H 3.42 0.87 2.14
H 1.85 0.34 2.93
C -2.17 -0.39 -1.43
N -2.11 -1.39 -2.23
H -2.64 -0.51 -0.47
H -1.87 0.59 -1.78
H -1.70 -1.30 -3.15
H -2.42 -2.31 -1.95

Transition state (Å), 20 kcal/mol above it:
C 0.02 0.99 0.50
O -0.23 0.47 -0.85
C 1.46 0.68 0.76
C 1.84 -0.02 1.99
O 1.69 -0.73 0.75
H -0.63 0.45 1.19
H -0.20 2.05 0.49
H 0.02 -0.69 -1.09
H 2.19 1.27 0.23
H 2.86 0.07 2.34
H 1.09 -0.24 2.74
C -1.55 -0.03 -1.20
N -1.07 -1.36 -1.56
H -2.21 -0.03 -0.34
H -1.95 0.54 -2.04
H -1.11 -1.58 -2.55
H -1.44 -2.12 -1.01

Product (Å), at -19 kcal/mol:
C -0.08 1.27 0.43
O -0.64 1.05 -0.88
C 1.27 0.63 0.55
C 1.63 -0.11 1.76
O 1.24 -0.81 0.56
H -0.77 0.88 1.19
H -0.01 2.35 0.54
H 0.04 -1.41 -0.49
H 2.05 1.04 -0.07
H 2.68 -0.23 2.01
H 0.93 -0.18 2.57
C -1.46 -0.04 -1.01
N -0.63 -1.29 -1.27
H -2.06 -0.25 -0.13
H -2.09 0.11 -1.88
H -0.09 -1.17 -2.13
H -1.22 -2.12 -1.37

Bond lengths, start to saddle to product (Å; atoms in order): O2–H8 0.97, 1.22, 2.58; O2–C12 2.30, 1.46, 1.37; H8–N13 3.28, 1.36, 1.04


C#CC1(C)CSCO1 → C=C=C(C)CSC=O

Reactant (Å):
C -0.99 1.68 1.69
C -0.41 1.01 0.87
C 0.30 0.20 -0.13
C 1.50 0.94 -0.68
C -0.66 -0.26 -1.24
S -1.50 -1.72 -0.58
C -0.31 -1.82 0.81
O 0.78 -1.00 0.47
H -1.50 2.27 2.41
H 2.16 1.23 0.14
H 2.04 0.29 -1.36
H 1.18 1.83 -1.21
H -1.39 0.52 -1.48
H -0.10 -0.52 -2.13
H 0.06 -2.83 0.92
H -0.79 -1.47 1.72

Transition state (Å), 47 kcal/mol above it:
C 0.91 1.06 -1.69
C 0.58 -0.15 -1.34
C 0.09 -0.48 0.00
C 0.49 -1.83 0.54
C -1.42 -0.19 0.08
S -1.57 1.60 0.39
C 0.15 1.70 0.73
O 0.67 0.52 0.95
H 1.13 1.51 -2.64
H 0.02 -2.61 -0.06
H 1.57 -1.95 0.47
H 0.17 -1.93 1.58
H -1.90 -0.73 0.89
H -1.90 -0.42 -0.87
H 0.60 2.55 1.22
H 0.85 1.82 -0.78

Product (Å), at -8 kcal/mol:
C 1.17 0.99 -2.21
C 0.57 0.22 -1.34
C -0.01 -0.53 -0.44
C 0.54 -1.87 -0.03
C -1.30 -0.12 0.23
S -1.44 1.64 0.60
C -0.34 1.69 1.97
O 0.25 0.74 2.42
H 0.93 0.93 -3.27
H -0.20 -2.66 -0.19
H 1.44 -2.11 -0.59
H 0.78 -1.84 1.04
H -1.40 -0.65 1.18
H -2.17 -0.36 -0.38
H -0.26 2.70 2.39
H 1.91 1.71 -1.90

Bond lengths, start to saddle to product (Å; atoms in order): C3–O8 1.42, 1.50, 3.15; C7–H16 1.09, 1.67, 4.48; C1–H16 3.15, 1.19, 1.08